Computed reactions, easiest found (electronic energies, gas phase; products apart; from a machine-learned potential)

reaction, barrier, reaction energy (kJ/mol)
C[C@@H]1C(F)=CON[C@@H]1Cl -> C/C=C(/F)C=O.N=CCl | 122 ± 9 | -57 ± 3
C[C@@H]1C(F)=CON[C@@H]1Cl -> C/C(=C(\F)C=O)C(N)Cl | 218 ± 9 | -143 ± 3